[R]C=CC#N with formonitrile oxide ([3+2] cycloaddition): computed barriers for 12 substituents R (electronic energies, gas phase; relative to separate molecules; lowest routes found; machine-learned potential, ±3 kJ/mol)

R = 2-hydroxyethyl: C#[N+][O-].N#C/C=C\CCO → N#C[C@@H]1C=NO[C@@H]1CCO

| R | barrier relative to R = H (kJ/mol) | reaction energy (kJ/mol) |
|---|---|---|
| formyl | +2 | -152 |
| methoxy | -2 | -179 |
| dimethylphosphino | -5 | -165 |
| methylsulfonyl | 0 | -175 |
| 4-pyridyl | 0 | -159 |
| fluoromethyl | -2 | -171 |
| hydroxy | +11 | -165 |
| fluoro | +6 | -196 |
| 2-hydroxyethyl | +6 | -171 |
| H | 0 | -168 |
| methylthio | -3 | -159 |
| mercapto | +9 | -149 |
(R = H: 54 kJ/mol)